Ring closure (ring of 6), calculated (gas phase, no zero-point energy; from a machine-learned potential, ±3 kJ/mol)

(barrier; kJ/mol)
- BC#CNC(C)C=S → [BH2-]=C1[C]NC(C)C=[S+]1: 73
- C=C=C(C)/N=C(/C)C=O → C=C1OC=C(C)N=C1C: 79
- C=N/C=C(\C#CF)B(S)CC → CCB(S)C1=C=C(F)CN=C1: 92
- C=C(F)/C(C)=C(Cl)\C=C\F → CC1=C(F)CC(F)C=C1Cl: 111
- CC#C/N=C\CN(C)C → CC1=[C-]N=CC[N+]1(C)C: 159
- CC#CC(=C=C=S)C(C)O → CC1=C=C(C(C)O)C#CS1: 165